Calculated reactions, lowest barriers found (gas phase, electronic energies; relative to separate molecules; products apart, ions in contact; closed-shell steps only)

{"reactant": "CCN(CO)NC", "reactions_kcal_mol": [{"product": "C=O.CCNNC", "barrier": 44, "reaction_energy": 21, "error": 1, "type": "loss of formaldehyde"}, {"product": "C=N.CCNCO", "barrier": 69, "reaction_energy": -1, "error": 1}]}
{"reactant": "C#CC(=O)NCC(N)(F)F", "reactions_kcal_mol": [{"product": "C#CC(=O)NCC(=N)F.F", "barrier": 45, "reaction_energy": 17, "error": 1, "type": "loss of hydrogen fluoride"}, {"product": "C#C/C(O)=N\\CC(N)(F)F", "barrier": 52, "reaction_energy": 13, "error": 1, "type": "[1,3] hydrogen shift"}, {"product": "C#CC(=O)N/C=C(/N)F.F", "barrier": 55, "reaction_energy": 26, "error": 1, "type": "loss of hydrogen fluoride"}, {"product": "C#CC1(O)NCC(F)(F)N1", "barrier": 56, "reaction_energy": 15, "error": 1}, {"product": "C#C.NC(F)(F)CN=C=O", "barrier": 78, "reaction_energy": 19, "error": 1, "type": "loss of acetylene"}, {"product": "C#CC(=O)N[CH-]C([NH3+])(F)F", "barrier": 79, "reaction_energy": 74, "error": 1, "type": "[1,3] hydrogen shift"}, {"product": "C=C1O/C1=N\\CC(N)(F)F", "barrier": 82, "reaction_energy": 34, "error": 1}]}
{"reactant": "C/N=C(\\C=N)CS", "reactions_kcal_mol": [{"product": "C=N/C(=C\\N)CS", "barrier": 33, "reaction_energy": 2, "error": 1, "type": "[1,5] hydrogen shift"}, {"product": "CN/C(C=N)=C\\S", "barrier": 63, "reaction_energy": -1, "error": 1, "type": "[1,3] hydrogen shift"}, {"product": "C=NC(=C)C=N.S", "barrier": 71, "reaction_energy": 18, "error": 1, "type": "loss of hydrogen sulfide"}]}
{"reactant": "OC1CBCO1.PC#CCCl", "reactions_kcal_mol": [{"product": "P/C(=C\\CCl)OC1CBCO1", "barrier": 49, "reaction_energy": -27, "error": 1, "type": "addition"}, {"product": "OC1CBCC(CCl)=C(P)O1", "barrier": 71, "reaction_energy": -39, "error": 1}, {"product": "P/C(=C/OC1CBCO1)CCl", "barrier": 78, "reaction_energy": -27, "error": 1}]}
{"reactant": "CN(C)C(N)(O)/C=C/F", "reactions_kcal_mol": [{"product": "CNC.NC(=O)/C=C/F", "barrier": 34, "reaction_energy": -2, "error": 1, "type": "loss of dimethylamine"}]}
{"reactant": "C=CCC=C=CC1CC1", "reactions_kcal_mol": [{"product": "C#CC(CC=C)C1CC1", "barrier": 36, "reaction_energy": 2, "error": 1, "type": "[3,3] sigmatropic shift"}, {"product": "C=CCC=C=CCC=C", "barrier": 63, "reaction_energy": -5, "error": 2}, {"product": "C=CC1C=C1CC1CC1", "barrier": 74, "reaction_energy": 16, "error": 2}, {"product": "C1=C(C=C2CC2)CCC1", "barrier": 79, "reaction_energy": -25, "error": 2}]}
{"reactant": "CSON(C(C)=N)C(C)NN", "reactions_kcal_mol": [{"product": "CSON1[C@@H](C)NN[C@]1(C)N", "barrier": 42, "reaction_energy": -10, "error": 1}]}
{"reactant": "CC1COCCC1=S", "reactions_kcal_mol": [{"product": "C=COCC(C)C=S", "barrier": 62, "reaction_energy": 22, "error": 1}, {"product": "C=C(C)C(=S)CCO", "barrier": 64, "reaction_energy": 10, "error": 1}, {"product": "C=CC(=S)C(C)CO", "barrier": 64, "reaction_energy": 12, "error": 1}, {"product": "C/C=C\\OCCC=S", "barrier": 66, "reaction_energy": 24, "error": 1}, {"product": "C=CCOCCC=S", "barrier": 73, "reaction_energy": 29, "error": 2}, {"product": "CCC(=S)C(C)C=O", "barrier": 93, "reaction_energy": 2, "error": 2}]}
{"reactant": "O=CSC1CC1", "reactions_kcal_mol": [{"product": "CCC=S.[C-]#[O+]", "barrier": 53, "reaction_energy": -3, "error": 1, "type": "loss of carbon monoxide"}, {"product": "C=CCOC=S", "barrier": 59, "reaction_energy": 5, "error": 1}, {"product": "O=CCCC=S", "barrier": 65, "reaction_energy": -3, "error": 1}, {"product": "S=COC1CC1", "barrier": 65, "reaction_energy": 12, "error": 1, "type": "[1,3] shift of a group"}, {"product": "C/C=C/SC=O", "barrier": 66, "reaction_energy": -9, "error": 2}, {"product": "C=CCSC=O", "barrier": 67, "reaction_energy": -7, "error": 1}, {"product": "C1=CC1.OC=S", "barrier": 69, "reaction_energy": 53, "error": 1}, {"product": "C1=[S+][CH-]CCO1", "barrier": 70, "reaction_energy": 32, "error": 1, "type": "[1,4] shift of a group"}]}
{"reactant": "COC(=O)C(C)ON", "reactions_kcal_mol": [{"product": "COC(=O)C(C)=O.N", "barrier": 60, "reaction_energy": -31, "error": 1, "type": "loss of ammonia"}, {"product": "CC1ONC1=O.CO", "barrier": 62, "reaction_energy": 30, "error": 1, "type": "loss of methanol"}, {"product": "CO/C(O)=C(/C)ON", "barrier": 81, "reaction_energy": 32, "error": 1, "type": "[1,3] hydrogen shift"}]}
{"reactant": "O=C1NCC[BH-]1[OH+]C1CNCO1", "reactions_kcal_mol": [{"product": "O=C=NCC[BH2-][OH+]C1CNCO1", "barrier": 88, "reaction_energy": 18, "error": 1}]}
{"reactant": "CNC(Cl)(Br)OCN", "reactions_kcal_mol": [{"product": "C/[NH+]=C(\\Cl)OCN.[Br-]", "barrier": 6, "reaction_energy": 5, "error": 1, "type": "dissociation"}, {"product": "C/N=C(\\Cl)Br.C=O.N", "barrier": 48, "reaction_energy": 32, "error": 1}]}